Computed reactant, transition state and product (electronic energies, gas phase; ±0.9 kcal/mol)

CC1=C2CSNN2/C1=C(/N)Cl → CC1=C(C[S+]=N)[N-]/C1=C(/N)Cl (ring opening)

Start (Å)
C 0.510 -1.727 1.291
C -0.035 -0.693 0.379
C -1.257 -0.175 0.100
C -2.578 0.190 0.656
S -2.803 1.868 -0.052
N -1.111 1.981 -0.583
N -0.840 0.604 -1.040
C 0.511 0.138 -0.696
C 1.679 0.536 -1.198
N 2.940 0.223 -0.695
Cl 1.707 1.662 -2.503
H -0.256 -2.062 1.988
H 1.346 -1.337 1.873
H 0.865 -2.599 0.739
H -3.394 -0.430 0.291
H -2.571 0.205 1.743
H -1.167 2.536 -1.437
H 3.614 0.024 -1.421
H 2.908 -0.524 -0.016

Saddle point (Å), 24 kcal/mol above the start
C 0.517 -1.621 1.313
C 0.016 -0.639 0.327
C -1.181 -0.031 0.024
C -2.501 0.223 0.650
S -2.961 1.887 0.088
N -1.427 2.470 0.066
N -0.743 0.621 -1.139
C 0.559 0.069 -0.851
C 1.734 0.277 -1.451
N 2.974 -0.165 -0.988
Cl 1.829 1.267 -2.856
H -0.252 -1.862 2.043
H 1.382 -1.222 1.848
H 0.827 -2.548 0.827
H -3.285 -0.448 0.300
H -2.433 0.171 1.735
H -1.457 3.316 -0.510
H 3.582 -0.469 -1.734
H 2.890 -0.875 -0.276

Product (Å), +15 kcal/mol from the start
C 0.714 -0.534 1.448
C 0.096 -0.307 0.127
C -1.188 -0.038 -0.405
C -2.549 0.187 0.124
S -2.751 1.873 0.749
N -1.643 1.847 1.919
N -0.815 0.021 -1.708
C 0.540 -0.257 -1.276
C 1.673 -0.362 -1.975
N 2.949 -0.498 -1.435
Cl 1.652 -0.223 -3.689
H -0.002 -0.332 2.240
H 1.570 0.130 1.591
H 1.074 -1.562 1.542
H -3.280 0.066 -0.674
H -2.783 -0.486 0.948
H -1.660 2.779 2.337
H 3.539 -1.112 -1.978
H 2.935 -0.772 -0.464

Bond lengths, start to saddle to product (Å; atoms in order): N6–N7 1.48, 2.31, 4.14


C=C(C)CSCc1ccc(F)cc1 → C[C@@]12CSCC3=C[C@@H]1C(F)=C[C@H]3C2

Start (Å)
C 0.066 -1.390 -1.932
S 1.047 -2.349 -0.736
C 0.057 -2.099 0.753
C -0.097 0.053 -1.566
C -1.286 0.506 -1.001
C -1.427 1.827 -0.584
C -0.359 2.685 -0.753
F -0.482 3.963 -0.356
C 0.833 2.277 -1.328
C 0.955 0.954 -1.730
C 0.374 -0.909 1.626
C -0.663 -0.647 2.678
C 1.475 -0.168 1.508
H -0.906 -1.869 -2.045
H 0.607 -1.501 -2.873
H -0.994 -2.069 0.454
H 0.174 -3.010 1.343
H -2.115 -0.179 -0.879
H -2.342 2.189 -0.140
H 1.639 2.986 -1.448
H 1.888 0.612 -2.160
H -0.832 -1.535 3.291
H -1.618 -0.390 2.216
H -0.365 0.172 3.330
H 1.657 0.657 2.182
H 2.203 -0.365 0.735

Saddle point (Å), 54 kcal/mol above the start
C 0.297 -1.452 -2.167
S 0.479 -2.586 -0.712
C -0.454 -1.761 0.626
C 0.035 -0.075 -1.664
C -1.213 0.177 -1.185
C -1.332 1.106 -0.115
C -0.449 2.213 -0.140
F -0.823 3.337 0.499
C 0.763 2.092 -0.722
C 1.104 0.725 -1.082
C 0.037 -0.395 1.102
C -0.445 0.018 2.465
C 1.302 0.011 0.614
H -0.530 -1.806 -2.780
H 1.226 -1.553 -2.725
H -1.516 -1.745 0.387
H -0.335 -2.472 1.451
H -2.040 -0.478 -1.429
H -2.272 1.220 0.410
H 1.502 2.878 -0.693
H 2.085 0.589 -1.524
H 0.036 -0.586 3.240
H -1.522 -0.114 2.570
H -0.207 1.063 2.660
H 1.800 0.796 1.173
H 1.960 -0.802 0.329

Product (Å), +28 kcal/mol from the start
C 0.318 -1.452 -2.209
S 0.328 -2.561 -0.718
C -0.600 -1.638 0.578
C 0.086 -0.090 -1.663
C -1.151 0.181 -1.218
C -1.110 0.858 0.125
C -0.389 2.155 -0.065
F -0.987 3.281 0.355
C 0.778 2.096 -0.691
C 1.190 0.661 -0.929
C -0.199 -0.170 0.947
C -0.402 0.041 2.441
C 1.249 0.059 0.517
H -0.487 -1.759 -2.875
H 1.279 -1.601 -2.698
H -1.669 -1.709 0.385
H -0.390 -2.274 1.442
H -2.016 -0.387 -1.536
H -2.082 0.995 0.593
H 1.406 2.942 -0.924
H 2.149 0.582 -1.437
H 0.282 -0.579 3.022
H -1.422 -0.213 2.733
H -0.223 1.084 2.705
H 1.744 0.775 1.170
H 1.802 -0.876 0.535

Bond lengths, start to saddle to product (Å; atoms in order): C6–C11 3.95, 2.37, 1.60; C10–C13 3.47, 1.85, 1.57


C[SiH]1C2=[N+]1[CH-]O2 → C[SiH]1[C]N1C=O (ring opening)

Start (Å)
C 1.790 -0.405 0.826
Si 0.455 0.018 -0.362
C -1.036 -1.024 -0.475
N -1.158 0.255 0.423
C -2.077 0.625 -0.485
O -2.016 -0.366 -1.357
H 1.432 -1.160 1.524
H 2.100 0.477 1.384
H 2.659 -0.798 0.298
H 0.766 1.075 -1.343
H -2.886 1.338 -0.429

Saddle point (Å), 10 kcal/mol above the start
C 1.794 -0.281 0.885
Si 0.438 -0.156 -0.360
C -1.067 -1.311 -0.384
N -1.204 -0.032 0.353
C -2.039 0.558 -0.534
O -2.163 -0.089 -1.598
H 1.520 -0.990 1.664
H 1.986 0.688 1.344
H 2.714 -0.625 0.411
H 0.623 0.795 -1.462
H -2.572 1.480 -0.315

Product (Å), -26 kcal/mol from the start
C 1.596 -0.091 1.106
Si 0.787 -0.391 -0.532
C -0.742 -1.508 -0.756
N -0.943 -0.199 -0.623
C -2.180 0.526 -0.613
O -3.192 0.101 -1.077
H 0.991 -0.516 1.905
H 1.738 0.972 1.299
H 2.574 -0.571 1.130
H 1.474 0.199 -1.687
H -2.075 1.514 -0.148

Changing bonds at start, saddle and product (Å; atoms numbered as listed): C3–O6 1.47, 2.04, 2.95